Lowest calculated barriers found (electronic energies, gas phase; products apart; machine-learned potential)

reaction, barrier, reaction energy (kJ/mol)
C#CPC[SiH3]>>C1#[PH]C[SiH2]C1  199 ± 2  +92 ± 1
C#CPC[SiH3]>>C=C=P.C=[SiH2]  226 ± 2  +182 ± 2
C#CPC[SiH3]>>[SiH3]CP1=CC=1  241 ± 8  +9 ± 2
C#CPC[SiH3]>>[SiH3]CP1#CC1  259 ± 2  +206 ± 2
C#CPC[SiH3]>>C1=CPC[SiH2]1  262 ± 1  -157 ± 1
NCPCCl>>C=PCN.Cl  167 ± 1  +74 ± 1
NCPCCl>>C=PCCl.N  201 ± 1  +58 ± 1
NCPCCl>>C=[PH](Cl)CN  229 ± 8  +25 ± 2
NCPCCl>>C=N.PCCl  243 ± 2  +99 ± 1
NCPCCl>>NCCPCl  266 ± 2  -80 ± 1
NCPCCl>>C=[PH](N)CCl  311 ± 1  +44 ± 2